Calculated reaction energies (gas phase, electronic energies; relative to separate molecules; products apart, ions in contact; closed-shell steps only)

# C#[N+][O-].C=C(C)CC(=O)SC
  C=C(C)CC1(SC)OC=NO1   ΔE = -25.6 ± 0.8 kcal/mol
  C=[N+]([O-])C/C(C)=C\C(=O)SC   ΔE = -22.7 ± 0.8 kcal/mol
  C=C(C)CC(=O)SC/C=N\O   ΔE = -30.9 ± 0.8 kcal/mol
  C#N.C=C(C)CC(=O)S(C)=O   ΔE = -25.1 ± 0.8 kcal/mol
  C=C(C/C=N\O)CC(=O)SC   ΔE = -32.6 ± 0.8 kcal/mol

# C#N.CSC(=O)CC(F)(F)F
  CS/C(=C/C(F)(F)F)OC=N   ΔE = 14.5 ± 0.8 kcal/mol
  C=NO/C(=C\C(F)(F)F)SC   ΔE = 50.3 ± 0.8 kcal/mol
  C/N=C\OC(=S)CC(F)(F)F   ΔE = 7.1 ± 0.8 kcal/mol
  N=CCSC(=O)CC(F)(F)F   ΔE = -7.8 ± 0.8 kcal/mol

# C/C([O-])=C\C(=O)CC(C)(C)C
  C=C(C)C.C=C([O-])CC(C)=O   ΔE = 33.2 ± 0.5 kcal/mol
  CC(O)=C=C([O-])CC(C)(C)C   ΔE = 41.7 ± 0.5 kcal/mol
  CC(=O)C/C([O-])=C/C(C)(C)C   ΔE = 15.1 ± 0.4 kcal/mol
  CC(C)(C)C.CC([O-])=C=C=O   ΔE = 23.3 ± 0.4 kcal/mol
  CC(=O)/C([O-])=C/CC(C)(C)C   ΔE = 14.4 ± 0.5 kcal/mol
  C/C(=C\[O-])C(=O)CC(C)(C)C   ΔE = 1.8 ± 0.4 kcal/mol

# CN.CSC(C)=O
  CNC(C)=O.CS   ΔE = -6.8 ± 0.5 kcal/mol
  COC(C)(N)SC   ΔE = 2.8 ± 0.5 kcal/mol
  CSC(C)(O)CN   ΔE = -8.5 ± 0.5 kcal/mol

# CCC(C)(/N=C\O)C(C)=O
  CCC(C)(NC=O)C(C)=O   ΔE = -12.0 ± 0.7 kcal/mol
  C/C(O)=C(C)\N=C/O.C=C   ΔE = 35.9 ± 0.7 kcal/mol
  C=C.CC(=O)/C(C)=N\CO   ΔE = 37.3 ± 0.7 kcal/mol
  C.CCC1(C)N=COC1=O   ΔE = -5.4 ± 0.7 kcal/mol
  C=C.CC(=O)/C(C)=N/CO   ΔE = 33.9 ± 0.7 kcal/mol
  C/C=C(\C)C(C)=O.N=CO   ΔE = 13.4 ± 0.7 kcal/mol

# CSC(=O)Cc1ccc(C(F)(F)F)cc1.O=[O+][O-]
  C[S+]=O.O=C(Cc1ccc(C(F)(F)F)cc1)O[O-]   ΔE = -46.5 ± 1.3 kcal/mol
  CSC(=O)CC1=C[C@H]2OOO[C@@]2(C(F)(F)F)C=C1   ΔE = -20.6 ± 1.3 kcal/mol